Computed reactions, easiest found (gas phase, electronic energies; reactants and products apart; closed-shell steps only; from a machine-learned potential)

CCS/C(C)=C(/C)Br
  C=C.CC(=S)C(C)Br   reaction energy +90 ± 2 kJ/mol; barrier 202 ± 2 kJ/mol
  Br.C=C=C(C)SCC   reaction energy +127 ± 2 kJ/mol; barrier 276 ± 2 kJ/mol
  C=C([SH+]CC)[C-](C)Br   reaction energy +295 ± 2 kJ/mol; barrier 330 ± 2 kJ/mol
  CCSC(Br)=C(C)C   reaction energy -7 ± 2 kJ/mol; barrier 332 ± 3 kJ/mol

* * *

N=C(N)CCON
  NC1(N)CCON1   reaction energy -16 ± 2 kJ/mol; barrier 198 ± 2 kJ/mol
  N.N#CCCON   reaction energy +40 ± 2 kJ/mol; barrier 273 ± 2 kJ/mol
  C=CC(=N)N.NO   reaction energy +66 ± 2 kJ/mol; barrier 280 ± 2 kJ/mol
  N.N=C=CCON   reaction energy +150 ± 2 kJ/mol; barrier 331 ± 2 kJ/mol
  CCON.N=C=N   reaction energy +92 ± 2 kJ/mol; barrier 408 ± 2 kJ/mol

* * *

S=C(Br)C1(Cl)C=CN/C1=C/Cl
  S[C@@]1(Br)[C@H]2C=N/C(=C/Cl)[C@]21Cl   reaction energy +35 ± 3 kJ/mol; barrier 171 ± 3 kJ/mol
  Cl/C=C1/N=C[C@@H]2S[C@@H](Br)[C@]12Cl   reaction energy -33 ± 3 kJ/mol; barrier 263 ± 4 kJ/mol
  Cl/C=C1/N=CC=C1Cl.S=CBr   reaction energy +59 ± 4 kJ/mol; barrier 266 ± 3 kJ/mol

* * *

CC#CCOOC.F
  COOC/C=C(\C)F   reaction energy -112 ± 2 kJ/mol; barrier 203 ± 2 kJ/mol
  C/C=C(/F)COOC   reaction energy -100 ± 2 kJ/mol; barrier 212 ± 2 kJ/mol

* * *

CCC1(OC)C=C=CON1
  CCC1=NOC=C=C1.CO   reaction energy +13 ± 3 kJ/mol; barrier 215 ± 3 kJ/mol
  CO[C@@]12C=C[C@@H](CC1)ON2   reaction energy -200 ± 3 kJ/mol; barrier 237 ± 3 kJ/mol

* * *

[BH3-]/[O+]=C\Cc1ccc(OC)cc1
  [BH3-]O[C]CC1C=CC(=[O+]C)C=C1   reaction energy +301 ± 9 kJ/mol; barrier 359 ± 9 kJ/mol